Easiest reactions found, calculated (electronic energies, gas phase; relative to separate molecules; products apart, ions in contact)

C/N=C(\Cl)C=N.OC1C/C1=C/Cl
  CN[C@@](Cl)(C=N)O[C@@H]1C/C1=C/Cl   ΔE = -6.8 ± 0.8 kcal/mol   Ea = 36.8 ± 0.8 kcal/mol  (addition)
  C/N=C(\Cl)[C@@H](N)[C@@H](Cl)C1=C(O)C1   ΔE = -13.9 ± 0.8 kcal/mol   Ea = 40.6 ± 0.8 kcal/mol  (addition)

C[C@@H]1CC=N[C@H]1C=S
  C[C@@H]1CC=N[C@]12CS2   ΔE = -3.8 ± 0.6 kcal/mol   Ea = 47.9 ± 0.6 kcal/mol
  C=CCC/N=C\C=S   ΔE = 24.2 ± 0.6 kcal/mol   Ea = 91.3 ± 0.6 kcal/mol

C=CCC[N+](=C)COC
  C=CCC[N+](=C)C.C=O   ΔE = 2.3 ± 0.6 kcal/mol   Ea = 33.5 ± 0.6 kcal/mol  (loss of formaldehyde)
  C=CCCN=C.C=[O+]C   ΔE = 37.1 ± 0.6 kcal/mol   Ea = 42.0 ± 0.6 kcal/mol  (dissociation)

C[C@@H]1N2CC=C[C@@]12F
  CC1N=CCC=C1F   ΔE = -17.8 ± 0.6 kcal/mol   Ea = 44.6 ± 0.6 kcal/mol
  CC(F)C1=NCC=C1   ΔE = -21.8 ± 0.6 kcal/mol   Ea = 55.6 ± 0.6 kcal/mol
  CC1=NCCC=C1F   ΔE = -19.3 ± 0.6 kcal/mol   Ea = 61.4 ± 0.6 kcal/mol
  C=C/C=C(F)\N=C\C   ΔE = -5.5 ± 0.6 kcal/mol   Ea = 62.4 ± 0.6 kcal/mol

CC1(Br)NCCOP1
  CC1=[PH]=[O+]CCN1.[Br-]   ΔE = 4.6 ± 0.6 kcal/mol   Ea = 16.9 ± 0.6 kcal/mol  (dissociation)
  Br.C=C1NCCOP1   ΔE = 28.5 ± 0.6 kcal/mol   Ea = 56.3 ± 0.6 kcal/mol  (loss of hydrogen bromide)
  C=CNC(C)(Br)PO   ΔE = 7.2 ± 0.6 kcal/mol   Ea = 78.3 ± 0.6 kcal/mol
  CC(P)(Br)NCC=O   ΔE = 19.7 ± 0.6 kcal/mol   Ea = 90.3 ± 0.6 kcal/mol

C=CC(O)(S)C(C)C
  C=CC(=S)C(C)C.O   ΔE = 7.8 ± 0.6 kcal/mol   Ea = 39.6 ± 0.6 kcal/mol  (loss of water)
  C=CC(=O)C(C)C.S   ΔE = 6.8 ± 0.6 kcal/mol   Ea = 41.4 ± 0.6 kcal/mol  (loss of hydrogen sulfide)
  CC(C)[C@@]1(O)S[C@@H]1C   ΔE = -7.7 ± 0.6 kcal/mol   Ea = 55.5 ± 0.6 kcal/mol
  CC(C)[C@@]1(O)S[C@H]1C   ΔE = -7.2 ± 0.6 kcal/mol   Ea = 57.9 ± 0.6 kcal/mol
  C=CC(O)=C(C)C.S   ΔE = 15.2 ± 0.6 kcal/mol   Ea = 60.9 ± 0.6 kcal/mol  (loss of hydrogen sulfide)
  C=CC(S)=C(C)C.O   ΔE = 9.6 ± 0.6 kcal/mol   Ea = 68.9 ± 0.6 kcal/mol  (loss of water)
  C=C.CC(C)C(O)=S   ΔE = 8.4 ± 0.6 kcal/mol   Ea = 72.2 ± 0.6 kcal/mol  (loss of ethylene)
  C=C=C(S)C(C)C.O   ΔE = 24.6 ± 0.6 kcal/mol   Ea = 75.6 ± 0.6 kcal/mol  (loss of water)

CC(O)C(=N)/C(=C\N)CO
  CC(O)/C(N)=C(/C=N)CO   ΔE = 1.3 ± 0.7 kcal/mol   Ea = 11.9 ± 0.7 kcal/mol  ([1,5] hydrogen shift)

C=N/C(Cl)=C\C(=C=S)ON
  NOC1=CC(Cl)=NCC1=S   ΔE = -38.0 ± 0.7 kcal/mol   Ea = 27.7 ± 2.1 kcal/mol  (ring closure (ring of 6))
  C=N/C(Cl)=C\C#C[S-].[NH2+]=O   ΔE = 31.2 ± 2.1 kcal/mol   Ea = 35.2 ± 2.2 kcal/mol  (dissociation)